Calculated reactions, lowest barriers found (gas phase, electronic energies; relative to separate molecules; ±0.5 kcal/mol)

Start: CC/C=C/C#N.F

| product | reaction energy (kcal/mol) | barrier (kcal/mol) | kind |
|---|---|---|---|
| CC/C=C/C(=N)F | -4.8 | 45.5 | addition |
| CCC(F)C=C=N | 12.9 | 58.4 | addition |
| CCCC(F)C#N | -6.8 | 59.5 | addition |


Start: C1=CCC=C1.COC/C=C/C#N

| product | reaction energy (kcal/mol) | barrier (kcal/mol) | kind |
|---|---|---|---|
| COC[C@H]1[C@H](C#N)[C@H]2C=C[C@@H]1C2 | -28.1 | 16.0 | [4+2] cycloaddition |
| COC[C@H]1C=C=N[C@H]2CC=C[C@@H]12 | 20.0 | 43.9 | [4+2] cycloaddition |